Computed activation energies (gas phase, no zero-point energy; relative to the pair in contact; from a machine-learned potential, ±0.6 kcal/mol)

reactant: C[OH:3].[O-][N+](=C(Br)[CH3:1])[O-:2]
product: C[OH:3].[O-]N(C(Br)=[CH2:1])[OH:2]
bonds: broken C1–H4, H5–O3; formed O2–H5, H4–O3
barrier: 34.7 kcal/mol

reactant: C[C:1](Br)=[N+:2]([O-])[O-].C[OH:3]
product: C[CH:1](Br)[O:3]C.O=[N:2][O-]
bonds: broken C1–N2, H4–O3; formed C1–H4, C1–O3
barrier: 40.5 kcal/mol

---

reactant: CC(C)[CH2:1][Cl:2].[O-][N+]([O-])=[CH2:3]
product: CC(C)[CH2:1][CH2:3][N+](=O)[O-].[Cl-:2]
bonds: broken C1–Cl2; formed C1–C3
barrier: 20.1 kcal/mol

reactant: C=[N+]([O-])[O-:4].C[CH:3](C)[CH2:1][Cl:2]
product: C=[N+]([O-])[OH:4].C[C:3](C)=[CH2:1].[Cl-:2]
bonds: broken C1–Cl2, C3–H5; formed H5–O4
barrier: 25.4 kcal/mol

reactant: C[CH:3]([CH2:1][Cl:2])[CH3:4].[O-][N+]([O-])=[CH2:5]
product: C[CH:3]=[CH2:1].O=[N+]([O-])[CH2:5][CH3:4].[Cl-:2]
bonds: broken C1–Cl2, C3–C4; formed C4–C5
barrier: 61.1 kcal/mol